Ring opening, calculated barrier and reaction energy (gas phase, electronic energies)

barrier, reaction energy in kcal/mol
CCC1(F)ON=C1Cl → CC/C(F)=C(/Cl)N=O: 35.8 ± 0.6, 5.0 ± 0.6
COC1CC(C)=N1 → C=C(C)/N=C/OC: 28.3 ± 0.5, -11.7 ± 0.5
CS/C(CO)=C1\CON=C=N1 → C/[S+]=C(CO)/C(C[O-])=N/C#N: 5.7 ± 0.8, -10.9 ± 2.1
CSN1C=C(C=N)S1 → CS/N=C/C(=S)C=N: 9.6 ± 2.1, -21.4 ± 0.6
CC1=C(O)CN1C → C=C(O)/C(C)=N\C: 39.5 ± 0.6, -17.8 ± 0.5
CC1(C)OC1(Br)C(F)=S → CC(C)=[O+]/C(Br)=C(/F)[S-]: 39.9 ± 0.6, 26.6 ± 0.6